Calculated reaction energies (gas phase, electronic energies; products apart; closed-shell steps only; machine-learned potential, ±3 kJ/mol)

product, reaction energy (kJ/mol)

**C[C@@H]1[C@H]2CCC(=S)[C@@]12F**
C=CC1CCC(S)=C1F	-10
C[C@@H]1[C@H]2CC=C(S)[C@@]12F	+12
C=CC1(F)CCCC1=S	-17
CCC1(F)C=CCC1=S	-33


**C[C@@H]1[C@@H]2[C@H](Cl)[C@H]1[C@@]2(C)F**
C[C@@H](Cl)[C@@H]1C=C[C@@]1(C)F	-102


**CC[C@@]1(NC)SC[C@@H]1C**
CC/C(=N\C)C(C)CS	+4
CC[C@H](NC)[C@@H](C)C=S	+36
C=CC.CCC(=S)NC	+36
CN[C@H]1[C@@H](C)CS[C@@H]1C	-44


**NC1(CBr)CCPC1**
NC1(Br)CCPCC1	-35
[NH3+]C1([CH-]Br)CCPC1	+259
CBr.NC1=CPCC1	+77
CBr.N=C1CCPC1	+79
CPCCC(=N)CBr	+57
CCPCC(=N)CBr	+56
CC1(CBr)CCPN1	-20